Retro-[4+2] cycloaddition, calculated (gas phase, electronic energies; products apart; closed-shell steps only)

barrier, reaction energy in kcal/mol
CC1C=C=CNO1 | C#CC=N.CC=O | 7.4 ± 0.5 | -39.3 ± 0.5
C1=CCNOC=1 | C#CC=O.C=N | 14.2 ± 0.4 | -27.3 ± 0.4
NN1COCC=C1F | C=C/C(F)=N/N.C=O | 33.7 ± 0.6 | +10.2 ± 0.6
C=C1[C@@H]2N=C=C(Cl)O[C@H]12 | C=C1C=C1.N#CC(=O)Cl | 22.0 ± 0.6 | -18.1 ± 0.6
CSCOc1no[nH]oo1 | CSCOC(=O)N=O.N=O | 7.1 ± 0.7 | -47.9 ± 2.1
NC1=CCCC(=O)O1 | C=C=O.C=CC(N)=O | 57.9 ± 0.6 | +29.2 ± 0.6